Isomers, calculated energies in kcal/mol (electronic energies, gas phase; best shapes found; from a machine-learned potential)

isomer,energy
O=CC(=C=CF)OP,0
O=C(C#CF)COP,16 ± 1
O=CC(C#CF)OP,20 ± 1
FC(=C=C1CO1)OP,26 ± 1
FC#CC1(OP)CO1,37 ± 1
OC[C-](C#CF)[O+]=P,49 ± 2
F[C]C1=C(OP)CO1,57 ± 1

isomer,energy
C/C(=C/O)NN=O,0
C/C(C=O)=[NH+]/N[O-],32 ± 1
Cc1coo[nH][nH]1,73 ± 1